Isomers by computed energy, kcal/mol (gas phase, no zero-point energy; best shapes found; ±0.6 kcal/mol)

C=C/C(=C/C=N)CC ≈ C=C/C(=C\C=N)CC < CC[C@]12CC[C@H]1C=N2 < C=CC1(CC)C=CN1 < CC[C@]12N=C[C@H]1[C@H]2C
0, 0, 17, 22, 30

COC1(C)CCNC1 < C=C(CNCC)OC < CO[C@]1(C)CN[C@H]1C
0, 14, 15

CC1CCC(NCF)=N1 < CCC(C)N=C=NCF < C=CC(/N=C/C)NCF < C[C@H]1N[C@@]2(NCF)C[C@@H]12
0, 21, 31, 47

CCC(CC)N=C=O < CC/C(C)=N/C(C)=O < CC/C(C)=N\C(C)=O < CCC(C)/N=C1\CO1
0, 6, 7, 48